Calculated relative energies of isomers, kcal/mol (electronic energies, gas phase; best shapes found; machine-learned potential, ±0.6 kcal/mol)

CC(C)[C@H]1C[C@H](N)CC1=O < CC(C)[C@H]1CC[C@H](N)C1=O < C=C(N)C(=O)C(C)C(C)C < CCC(C(=O)C=N)C(C)C < CC(C)=CCCC(N)C=O
0.0, 1.3, 10.3, 16.9, 22.2

---

CC(=O)OC1CCc2ccoc21 < C#C[C@H]1CC[C@H](OC(C)=O)C1=O < C#CC1CCC(OC(C)=O)=C1O < CC(=O)O[C@H]1CCC2=C=CO[C@@H]21
0.0, 23.8, 32.5, 63.9

---

C[Si](C)(Cl)CCC(=O)O < C[Si](C)(Cl)OC1(O)CC1 < C[Si]1(Cl)CCC(O)(O)C1 < C[Si]1(C)CCC(O)(Cl)O1 < C[Si](C)(Cl)CC=C(O)O
0.0, 12.5, 14.0, 14.2, 24.3

---

C=C[C@H]1CC[C@@H](CCO)C1=O < OCC[C@@H]1CCC2=CCO[C@@H]21 < C=CC(C=C)C(=O)CCCO
0.0, 10.9, 18.9

---

CC12CCN(BC1=O)[SiH2]2 < CC1([SiH3])CC=N[BH-]1C#[O+] < CC1([SiH3])CC=NBC1=O < C[C@]1([SiH3])C=CN2B[C@@]21O
0.0, 3.7, 9.1, 34.9

---

C/C=N/C(CCl)OC < C=CNC(CCl)OC < COC(C)/N=C\CCl
0.0, 4.5, 4.8